Lowest calculated barriers found (electronic energies, gas phase; products apart; machine-learned potential, ±0.02 eV)

Reactant: CCC(=O)O/C(CBr)=N/C
Product: CC=C=O.CNC(=O)CBr
Barrier: 1.59 eV
Reaction energy: 0.64 eV

Reactant: CCC(=O)O/C(CBr)=N/C
Product: Br.C=NC(=C)OC(=O)CC
Barrier: 2.24 eV
Reaction energy: 0.96 eV

Reactant: CCC(=O)O/C(CBr)=N/C
Product: CCC(=O)CBr.CN=C=O
Barrier: 3.35 eV
Reaction energy: 0.22 eV

Reactant: CCC(=O)O/C(CBr)=N/C
Product: C/C=C(\O)O/C(CBr)=N/C
Barrier: 3.47 eV
Reaction energy: 0.78 eV


Reactant: OC1C=C(S)O[SiH2]1
Product: O=C(S)/C=C\[SiH2]O
Barrier: 1.11 eV
Reaction energy: -0.88 eV

Reactant: OC1C=C(S)O[SiH2]1
Product: O[SiH2]C(O)C=C=S
Barrier: 1.89 eV
Reaction energy: 0.32 eV

Reactant: OC1C=C(S)O[SiH2]1
Product: OC1CC(=S)O[SiH2]1
Barrier: 2.09 eV
Reaction energy: -0.43 eV

Reactant: OC1C=C(S)O[SiH2]1
Product: O=C(S)/C=C(/O)[SiH3]
Barrier: 2.46 eV
Reaction energy: 0.65 eV

Reactant: OC1C=C(S)O[SiH2]1
Product: O.Sc1cc[siH]o1
Barrier: 2.51 eV
Reaction energy: 0.88 eV

Reactant: OC1C=C(S)O[SiH2]1
Product: O.S=C1C=C[SiH2]O1
Barrier: 2.67 eV
Reaction energy: -0.34 eV